Calculated reactions, lowest barriers found (gas phase, electronic energies; products apart)

reactant: CN1NC1(C)C(F)=S
product: C/N=[NH+]/C(C)=C(\F)[S-]
reaction energy: -8.8 ± 0.6 kcal/mol
barrier: 31.6 ± 2.1 kcal/mol

reactant: CN1NC1(C)C(F)=S
product: C/N=[NH+]/C(C)=C(/F)[S-]
reaction energy: -10.9 ± 0.6 kcal/mol
barrier: 35.9 ± 2.1 kcal/mol

reactant: CN1NC1(C)C(F)=S
product: C/N=[NH+]\C(C)=C(/F)[S-]
reaction energy: -2.6 ± 0.6 kcal/mol
barrier: 38.5 ± 2.1 kcal/mol

reactant: CN1NC1(C)C(F)=S
product: C=NN/C(C)=C(\F)S
reaction energy: -8.1 ± 0.6 kcal/mol
barrier: 53.8 ± 0.6 kcal/mol

* * *

reactant: O=C(Cl)/C(P)=C1/C[SiH2]1
product: C=C1[SiH2]OC(Cl)=C1P
reaction energy: -44.0 ± 0.6 kcal/mol
barrier: 12.7 ± 0.6 kcal/mol

* * *

reactant: N[C@H]1OC[C@]12CC=CO2
product: C=O.N/C=C1/CC=CO1
reaction energy: 15.3 ± 0.6 kcal/mol
barrier: 44.6 ± 0.6 kcal/mol

reactant: N[C@H]1OC[C@]12CC=CO2
product: N=CC1(CO)CC=CO1
reaction energy: -7.6 ± 0.6 kcal/mol
barrier: 57.0 ± 0.6 kcal/mol

* * *

reactant: CCN1CC[C@H](C)[C@H]1O
product: CCNCCC(C)C=O
reaction energy: 7.5 ± 0.6 kcal/mol
barrier: 36.8 ± 0.6 kcal/mol

reactant: CCN1CC[C@H](C)[C@H]1O
product: CCN1C=C(C)CC1.O
reaction energy: 13.3 ± 0.6 kcal/mol
barrier: 48.1 ± 0.7 kcal/mol

reactant: CCN1CC[C@H](C)[C@H]1O
product: C=C.C[C@H]1CCN[C@@H]1O
reaction energy: 22.0 ± 0.6 kcal/mol
barrier: 74.8 ± 0.7 kcal/mol

reactant: CCN1CC[C@H](C)[C@H]1O
product: CC/N=C/C(C)CCO
reaction energy: 11.1 ± 0.6 kcal/mol
barrier: 94.8 ± 0.7 kcal/mol

* * *

reactant: CON([SiH3])C(F)=C(C)C
product: C=O.CC(C)/C(F)=N/[SiH3]
reaction energy: -34.9 ± 0.6 kcal/mol
barrier: 18.9 ± 0.6 kcal/mol

reactant: CON([SiH3])C(F)=C(C)C
product: C=O.CC(C)/C(F)=N\[SiH3]
reaction energy: -33.3 ± 0.6 kcal/mol
barrier: 21.5 ± 0.6 kcal/mol

reactant: CON([SiH3])C(F)=C(C)C
product: COC(C)(C)/C(F)=N\[SiH3]
reaction energy: -45.1 ± 0.6 kcal/mol
barrier: 33.7 ± 2.1 kcal/mol

* * *

reactant: C=C1NOC(=O)O1
product: O=C1CN1.O=C=O
reaction energy: -24.5 ± 0.5 kcal/mol
barrier: 34.2 ± 0.5 kcal/mol

reactant: C=C1NOC(=O)O1
product: O=C1CC(=O)ON1
reaction energy: -18.6 ± 0.5 kcal/mol
barrier: 73.8 ± 0.6 kcal/mol

* * *

reactant: CC[C@]1(S)NC[C@]1(C)O
product: CC[C@]1([S-])[NH2+]C[C@]1(C)O
reaction energy: 12.5 ± 0.6 kcal/mol
barrier: 30.3 ± 0.6 kcal/mol

reactant: CC[C@]1(S)NC[C@]1(C)O
product: CCC(=S)NCC(C)O
reaction energy: -22.0 ± 0.6 kcal/mol
barrier: 63.4 ± 0.6 kcal/mol

* * *

reactant: CO/C=C\C(N)=C/N
product: COC/C=C(/N)C=N
reaction energy: -3.6 ± 0.6 kcal/mol
barrier: 39.5 ± 0.6 kcal/mol

reactant: CO/C=C\C(N)=C/N
product: CC(N)/C(N)=C\C=O
reaction energy: -27.1 ± 0.6 kcal/mol
barrier: 50.0 ± 2.1 kcal/mol

reactant: CO/C=C\C(N)=C/N
product: CO[C@H]1C=C(N)[C@@H]1N
reaction energy: 5.3 ± 0.6 kcal/mol
barrier: 58.3 ± 0.6 kcal/mol

reactant: CO/C=C\C(N)=C/N
product: CC(C=O)/C(N)=C\N
reaction energy: -18.5 ± 0.6 kcal/mol
barrier: 74.5 ± 0.6 kcal/mol